Calculated barriers (electronic energies, gas phase; closed-shell steps only; from a machine-learned potential, ±0.7 kcal/mol)

CSC(=O)[CH2:1]C(C(C)C)=[O:2] → CSC(=O)/[CH:1]=C(\C(C)C)[OH:2] ([1,3] hydrogen shift): broken C1–H3; formed O2–H3; barrier 58.9 kcal/mol

CSC(=[O:1])[CH2:2]C(=O)C(C)C → CS/C([OH:1])=[CH:2]/C(=O)C(C)C ([1,3] hydrogen shift): broken C2–H3; formed O1–H3; barrier 61.5 kcal/mol

CC(C)C(=O)[CH2:3][C:2](=O)[S:1]C → CC(C)C(=O)[CH:3]=[C:2]=O.C[SH:1] (loss of methanethiol): broken S1–C2, C3–H4; formed S1–H4; barrier 64.2 kcal/mol

CSC(=[O:1])[CH2:2][C:3](=O)[CH:4](C)C → CSC([OH:1])=[CH2:2].C[C:4](C)=[C:3]=O (fragmentation): broken C2–C3, C4–H5; formed O1–H5; barrier 65.1 kcal/mol

CC(C)C(=O)CC([S:2][CH3:1])=[O:3] → CC(C)C(=O)CC(=[S:2])[O:3][CH3:1] ([1,3] shift of a group): broken C1–S2; formed C1–O3; barrier 65.8 kcal/mol

CSC(=O)C[C:1](=O)[CH:2](C)[CH3:3] → CSC(=O)C[CH:1]=O.C[CH:2]=[CH2:3] (loss of propene): broken C1–C2, C3–H4; formed C1–H4; barrier 87.8 kcal/mol


CC[O:1][CH:2](C)C(C)=C(C)[CH3:3] → CC(/C(C)=[CH:2]\C)=[CH2:3].CC[OH:1] (loss of ethanol): broken O1–C2, C3–H4; formed O1–H4; barrier 70.4 kcal/mol

CCOC(C)[C:1](C)=[C:2](C)[CH3:3] → CCO[C@H](C)[C@@:1]1(C)[C@H:2](C)[CH2:3]1 (rearrangement): broken C3–H4; formed C1–C3, C2–H4; barrier 75.2 kcal/mol

CCO[CH:1](C(C)=C(C)[CH3:3])[CH3:2] → CCO/[CH:1]=C(/C)C(C)=[CH2:3].[CH4:2] (loss of methane): broken C1–C2, C3–H4; formed C2–H4; barrier 82.6 kcal/mol